Computed reactions and their energies (gas phase, no zero-point energy; products apart; machine-learned potential, ±0.6 kcal/mol)

Reactant: O=C(Br)C1[C@@H](O)[C@@H]1O
Product: O=CC(O)/C=C(\O)Br
Reaction energy: -1.9 kcal/mol

Reactant: O=C(Br)C1[C@@H](O)[C@@H]1O
Product: O[C@@H]1C=C(Br)O[C@H]1O
Reaction energy: -2.6 kcal/mol

Reactant: O=C(Br)C1[C@@H](O)[C@@H]1O
Product: O=C1[C@@H](O)[C@H](O)[C@@H]1Br
Reaction energy: +4.3 kcal/mol

Reactant: O=C(Br)C1[C@@H](O)[C@@H]1O
Product: O/C=C(O)\C=C(/O)Br
Reaction energy: +5.4 kcal/mol

Reactant: O=C(Br)C1[C@@H](O)[C@@H]1O
Product: O[C@H]1[C@@H]2O[C@@](O)(Br)[C@H]12
Reaction energy: +27.9 kcal/mol

Reactant: C=C[C@@]1(N)CC[C@H](O)O1
Product: C=CC(=N)CCC=O.O
Reaction energy: +19.0 kcal/mol

Reactant: C=C[C@@]1(N)CC[C@H](O)O1
Product: C=CC(N)(O)CCC=O
Reaction energy: +8.1 kcal/mol

Reactant: C=C[C@@]1(N)CC[C@H](O)O1
Product: C=CC(=N)CCC(O)O
Reaction energy: +8.2 kcal/mol

Reactant: C=C[C@@]1(N)CC[C@H](O)O1
Product: C=CC1(N)CC=CO1.O
Reaction energy: +17.7 kcal/mol

Reactant: C=C[C@@]1(N)CC[C@H](O)O1
Product: C=CC(N)(CC)OC=O
Reaction energy: -3.9 kcal/mol